Lowest calculated barriers found (gas phase, electronic energies; ±3 kJ/mol)

NC1=C(F)C#CSCC1
- NC1=CCSC=C=C1F: barrier 167 kJ/mol; energy change -44 kJ/mol
- C=C/C(N)=C(/F)C=C=S: barrier 208 kJ/mol; energy change -76 kJ/mol
- N=C1CCSC=C=C1F: barrier 338 kJ/mol; energy change -42 kJ/mol